Lowest calculated barriers found (electronic energies, gas phase; reactants and products apart; closed-shell steps only; ±0.7 kcal/mol)

reaction, barrier, reaction energy (kcal/mol)
C/C=C(/C)C1CC(=O)NO1 -> C/C=C(/C)C1CC(O)=NO1 | 52.5 | 3.9
C/C=C(/C)C1CC(=O)NO1 -> C/C=C/C.O=c1cco[nH]1 | 97.2 | 15.5
CCC(O)N=O.OC(=S)C1C=C1 -> CC[C@H](N=O)O[C@H]1C[C@@H]1C(O)=S | 51.9 | -37.1